[R]C=CO with methanethiolate (hydrogen transfer between molecules): computed barriers against R (gas phase, electronic energies; relative to the pair in contact; products in contact; lowest routes found; ±0.6 kcal/mol)

R = methoxycarbonyl: COC(=O)/C=C/O.C[S-] → CO/C([O-])=C\C=O.CS

| R | barrier (kcal/mol) | reaction energy (kcal/mol) |
|---|---|---|
| acetyl | 1.5 | 0.8 |
| methoxycarbonyl | 1.6 | 0.9 |
| 4-pyridyl | 1.9 | 1.1 |
| 2-furyl | 3.1 | 2.4 |
| mercapto | 4.2 | 3.8 |